Calculated barriers (electronic energies, gas phase; relative to separate molecules; closed-shell steps only)

**C#CCC1=CC1.CC1=NC1(N)O**
- C#CCC1=C[C@@H]1N1[C@H](C)[C@@]1(N)O: activation energy 1.36 ± 0.04 eV  (addition)
- C#CC[C@@H]1C[C@H]1N1C(=C)[C@]1(N)O: activation energy 1.38 ± 0.04 eV  (addition)

**NCC1N=C(N)SC1=S**
- C=N.Nc1ncc(S)s1: activation energy 1.34 ± 0.03 eV
- NC1=NC(C(=S)S)CN1: activation energy 1.70 ± 0.03 eV
- N=C1NC(CN)C(=S)S1: activation energy 2.35 ± 0.03 eV  ([1,3] hydrogen shift)
- C=N.NC1N=CC(=S)S1: activation energy 2.50 ± 0.03 eV
- N=C=NC(CN)C(=S)S: activation energy 2.53 ± 0.03 eV

**C=CC/N=C\C.ClC1=CC=C=C1**
- C/C=N\C[C@@H]1C[C@H]2C=C1C=C2Cl: activation energy 1.06 ± 0.09 eV  ([4+2] cycloaddition)

**CCC(=C=C=N)COC**
- C=C(C=C=N)CC.C=O: activation energy 2.05 ± 0.03 eV  (loss of formaldehyde)
- CCC1=C(C=N)COC1: activation energy 3.02 ± 0.03 eV
- CC/C(=C/C#N)COC: activation energy 3.04 ± 0.03 eV

**C=N/C=C(\CC)CO**
- C/C=C(/C=N\C)CO: activation energy 1.66 ± 0.02 eV  ([1,5] hydrogen shift)
- C/C=C(\C=N/C)CO: activation energy 1.76 ± 0.02 eV  ([1,5] hydrogen shift)
- C/N=C\C1(CO)CC1: activation energy 3.10 ± 0.09 eV
- CCC(=C/O)/C=N/C: activation energy 3.90 ± 0.02 eV  ([1,5] hydrogen shift)
- CCC1(/C=N/C)CO1: activation energy 3.91 ± 0.03 eV

**CC[C@@]12O[C@@H]1[C@@H]2C**
- C/C=C/C(=O)CC: activation energy 0.76 ± 0.01 eV
- C/C=C(/C=O)CC: activation energy 0.78 ± 0.01 eV
- C/C=C(\C=O)CC: activation energy 1.73 ± 0.09 eV
- CC[C@@H]1O[C][C@@H]1C: activation energy 2.26 ± 0.01 eV

**C=C(Cl)C=C=O.O=CON1CN1**
- O=C=CC(Cl)(COC=O)N1CN1: activation energy 2.02 ± 0.04 eV

**C#C[C@@H]1O/C(=C\OC)[C@@H](C)O1**
- CO[C@@H]1C=C=CO[C@H](C)C1=O: activation energy 1.84 ± 0.02 eV  ([3,3] sigmatropic shift)